[R]C#C with acetaldehyde enolate (addition): computed barriers for 7 substituents R (gas phase, electronic energies; relative to the pair in contact; lowest routes found; machine-learned potential)

R = 2-oxopropyl: C#CCC(C)=O.C=C[O-] → [CH-]=C(CC(C)=O)OC=C

R,barrier / kcal/mol,reaction energy / kcal/mol
4-fluorophenyl,18.9 ± 0.8,13.4 ± 0.8
benzyl,23.2 ± 0.5,17.7 ± 0.5
2-oxopropyl,16.9 ± 0.4,15.0 ± 0.4
oxiranyl,21.9 ± 0.3,16.1 ± 0.4
acetoxy,9.1 ± 0.4,-3.5 ± 0.4
2-thienyl,15.6 ± 0.7,11.1 ± 0.7
methylsulfinyl,14.9 ± 0.6,3.1 ± 0.6